Computed reactions and their energies (gas phase, electronic energies; products apart; closed-shell steps only; ±0.03 eV)

From C/C(=C\N)[C@@H](C)[C@@H](C)CN
1. C/C=C(/C)CN.C=CCN; energy change 1.24 eV
2. C=C(C)C(C)/C(C)=C/N.N; energy change 0.48 eV  (loss of ammonia)
3. C[C@H]1CN[C@](C)(CN)[C@H]1C; energy change -0.43 eV